Calculated relative energies of isomers, kcal/mol (gas phase, no zero-point energy; best shapes found; machine-learned potential, ±0.9 kcal/mol)

| isomer | energy |
|---|---|
| CC(=O)NN1C(=O)CC(=O)NC1=O | 0.0 |
| CC(=O)Nn1c(O)cc(=O)[nH]c1=O | 6.8 |
| CC(=O)NN1C(=O)CC(O)=NC1=O | 13.2 |
| CC(=O)NN1C(=O)CC(=O)N=C1O | 18.2 |